Calculated relative energies of isomers, eV (gas phase, electronic energies; best shapes found; from a machine-learned potential, ±0.03 eV)

| isomer | energy |
|---|---|
| C=C(C)/C=C(\C=C\O)NC | 0.00 |
| C=C/C(C)=C(/C=C/O)NC | 0.05 |
| C/N=C(\C=C\O)[C@@H]1C[C@H]1C | 0.15 |
| C=C1CC1/C(=C\CO)NC | 1.03 |
| CN[C@]1(/C=C/O)[C@@H]2C[C@@]21C | 1.25 |